Computed reactions and their energies (gas phase, electronic energies; relative to separate molecules; products apart, ions in contact; closed-shell steps only; ±0.6 kcal/mol)

**C[C@@]1(Br)C[C@@H](O)O[C@@H]([SiH3])C1**

| product | reaction energy (kcal/mol) | kind |
|---|---|---|
| C[C@@](Br)(CC=O)C[C@@H](O)[SiH3] | 15.8 |  |
| CC(C)(Br)CC([SiH3])OC=O | -0.2 |  |


**CNCC(C)(Br)C=O**

| product | reaction energy (kcal/mol) | kind |
|---|---|---|
| C[NH+]1CC1(C)C=O.[Br-] | 36.3 | loss of bromide |
| CN1C[C@@](C)(Br)[C@@H]1O | 8.0 |  |
| Br.CN/C=C(\C)C=O | 8.4 | loss of hydrogen bromide |
| C/N=C/C(C)(Br)CO | -0.4 |  |
| Br.C=C(C=O)CNC | 20.1 | loss of hydrogen bromide |
| Br.CNCC(C)=C=O | 22.7 | loss of hydrogen bromide |
| C=NC.CC(Br)C=O | 22.3 |  |


**CC#CC=O.[CH2-][S+](C)C**

| product | reaction energy (kcal/mol) | kind |
|---|---|---|
| CC#CC([O-])C[S+](C)C | -12.2 | addition |
| C/[C-]=C(/C=O)C[S+](C)C | -10.2 | addition |


**CCO[C@@H]1CC[C@@]1([SiH3])Cl**

| product | reaction energy (kcal/mol) | kind |
|---|---|---|
| CCOC1=C([SiH3])CC1.Cl | 18.8 | loss of hydrogen chloride |
| C=C.O[C@@H]1CC[C@@]1([SiH3])Cl | 19.5 | loss of ethylene |
| CCOC1CCC1=[SiH2].Cl | 41.9 | loss of hydrogen chloride |


**CO[C@@]1(C(C)C)C[C@@H]1C**

| product | reaction energy (kcal/mol) | kind |
|---|---|---|
| C/C=C/C(OC)C(C)C | -9.4 |  |
| C=CCC(OC)C(C)C | -6.0 |  |


**O=N[C@@]12C[C@]1(F)SC2=O**

| product | reaction energy (kcal/mol) | kind |
|---|---|---|
| O=C=C(CC(F)=S)N=O | -16.7 |  |
| O=C=S.O=NC1=C(F)C1 | 24.8 | retro-[2+2] cycloaddition |


**CSC1(C=O)C=CCN1C**

| product | reaction energy (kcal/mol) | kind |
|---|---|---|
| C=S.CN1CCC=C1C=O | 21.5 |  |
| CS[C@@]12[C@H](O)[C@@H]1C=CN2C | 10.3 |  |
| C=O.CSc1cccn1C | 3.2 | loss of formaldehyde |
| C[N+]1=CCC=C1C=O.C[S-] | 36.0 |  |


**CC(C=O)CC(C)(C)C**

| product | reaction energy (kcal/mol) | kind |
|---|---|---|
| C/C(=C\O)CC(C)(C)C | 7.1 | [1,3] hydrogen shift |
| C/C=C/C(C)(C)C.C=O | 29.2 | loss of formaldehyde |
| CCCC(C)(C)C.[C-]#[O+] | 0.0 | loss of carbon monoxide |